Isomers, calculated energies in kJ/mol (electronic energies, gas phase; best shapes found)

isomer,energy
CC1(S)C=C(O[SiH3])OC(O)=N1,0
CC(S)(C#CO[SiH3])NC(=O)O,89 ± 3
CC(S)=C=C(O[SiH3])OC(=N)O,140 ± 3
CC1(C#CO[SiH3])NC(O)(O)S1,202 ± 3

isomer,energy
C/C=C/C(=O)C(C)=O,0
CC(=O)C1=CC(C)O1,100 ± 1
C=C(O)C1=CC(C)O1,141 ± 1